Loss of methanol: 6 computed examples (gas phase, no zero-point energy; products apart, ions in contact; closed-shell steps only; ±3 kJ/mol)

(barrier, reaction energy; kJ/mol)
CCN(OC)C(N)C#N → CC/N=C(/N)C#N.CO: 245, -111
COC(=O)C(=S)OCO → CO.O=C1OCOC1=S: 208, 60
C=C1S[C@@](O)(OC)[C@H](Cl)N1N → C=C1SC(=O)C(Cl)N1N.CO: 222, 31
C=C(CCSC)OC → C=C=CCSC.CO: 352, 140
C=C(CCSC)OC → C=C1CCSC1.CO: 403, 16
COCC(=O)C([O-])CC(=O)O → CO.O=C(O)CC1OC=C1[O-]: 192, 97